Calculated reactions (gas phase, electronic energies; relative to separate molecules; closed-shell steps only; from a machine-learned potential)

reaction, barrier (kcal/mol)
N/C(Cl)=C/SCCP>>NC1(Cl)CSCCP1  47.1 ± 2.1
N/C(Cl)=C/SCCP>>Cl.N=C=CSCCP  47.6 ± 0.6
N/C(Cl)=C/SCCP>>C=CP.NC(Cl)C=S  50.4 ± 0.6
N/C(Cl)=C/SCCP>>N=C(Cl)CSCCP  59.6 ± 0.6
N/C(Cl)=C/SCCP>>C=CP.N/C(Cl)=C/S  64.3 ± 0.6
N/C(Cl)=C/SCCP>>C=C.NC(P)(Cl)C=S  66.3 ± 2.1
CC[C@@H](C)[C@H]1CO1>>CCC(C)CC=O  60.5 ± 2.0
CC[C@@H](C)[C@H]1CO1>>CCC(C)C(C)=O  61.8 ± 2.0
CC[C@@H](C)[C@H]1CO1>>CC/C(C)=C\CO  63.5 ± 0.3
CC[C@@H](C)[C@H]1CO1>>C/C=C/CC.C=O  82.7 ± 0.3
CP(O)CC(C)(/C=C\O)CO>>CP1C[C@@](C)(CO)[C@@H](CO)O1  61.9 ± 0.8
CP(O)CC(C)(/C=C\O)CO>>CP1C[C@@](C)(CO)[C@H](CO)O1  66.5 ± 0.8
CP(O)CC(C)(/C=C\O)CO>>C.CP(O)C/C(=C/C=O)CO  68.5 ± 0.8
CP(O)CC(C)(/C=C\O)CO>>C/C(=C\C=O)CP(C)O.CO  69.4 ± 0.8
CP(O)CC(C)(/C=C\O)CO>>CP(O)CC(C)(CO)CC=O  73.5 ± 0.8
CP(O)CC(C)(/C=C\O)CO>>C=O.CC(/C=C\O)CP(C)O  98.1 ± 0.8
C=CC(Br)N=C.C=C[C@@H]1C[C@H]1Br>>C=C/C(Br)=N\C[C@@H](C)[C@@H]1C[C@H]1Br  39.9 ± 0.8
C=COCC.C[Si](N)(O)N=O>>C=C(NO[Si](C)(N)O)OCC  37.3 ± 2.2
C=COCC.C[Si](N)(O)N=O>>CCO[C@@H](C)N[Si@](C)(O)N=O  52.5 ± 2.1
C=COCC.C[Si](N)(O)N=O>>CCOCCO[Si](C)(N)N=O  64.5 ± 2.1
CS[C@@H](S)[C@H](N)[C@@](C)(Cl)CN>>CS.C[C@](Cl)(CN)[C@@H](N)C=S  38.5 ± 0.8
CS[C@@H](S)[C@H](N)[C@@](C)(Cl)CN>>CC(Cl)(CN)CN.CSC=S  77.0 ± 0.8
CS[C@@H](S)[C@H](N)[C@@](C)(Cl)CN>>C=N.CS[C@@H](S)[C@H](N)[C@@H](C)Cl  107.4 ± 0.8
C=C=C=C1CC=NC1>>CC#CC1=CN=CC1  59.5 ± 0.6
C=C=C=C1CC=NC1>>C=C=C1[C@H]2CC=N[C@@H]12  62.3 ± 2.1
CC(=O)C=C=C(O)C([SiH3])S>>C[C@@]1(O)C=C1C(=O)[C@@H]([SiH3])S  40.4 ± 0.7
CC(=O)C=C=C(O)C([SiH3])S>>CC(=O)CC1=C(O)C([SiH3])S1  57.1 ± 0.9
CC(=O)C=C=C(O)C([SiH3])S>>C[C@@]12CC1=C(O)[C@H](S)[SiH2]O2  58.1 ± 0.7
CC(=O)C=C=C(O)C([SiH3])S>>CC(O)=C=C=C(O)C([SiH3])S  67.0 ± 0.7
CC(=O)C=C=C(O)C([SiH3])S>>C#C[C@@H](O)[C@@H]([SiH3])S.C=C=O  77.5 ± 0.7
C[C@@H]1CN2S[C@@]12C>>CC1=[N+]([S-])CC1C  26.2 ± 0.5
C[C@@H]1CN2S[C@@]12C>>C[C@@H]1C=N[C@@]1(C)S  52.5 ± 2.1
C[C@@H]1CN2S[C@@]12C>>C=C1SNCC1C  68.8 ± 0.5
BC(=C)C1=C(Cl)CN=C1C>>BC(=C)C1=C(C)N=CC1Cl  34.4 ± 0.7
BC(=C)C1=C(Cl)CN=C1C>>BC(=C)c1c(Cl)c[nH]c1C  38.2 ± 0.7
BC(=C)C1=C(Cl)CN=C1C>>CC1=NCC(Cl)/C1=C1\BC1  78.3 ± 0.7
O=C(S)CCCl>>OC(=S)CCCl  31.7 ± 0.4
O=C(S)CCCl>>C=CC(=O)S.Cl  62.0 ± 0.4
O=C(S)CCCl>>O=C=CCCl.S  68.2 ± 0.4
O=C(S)CCCl>>C=C.O=C(S)Cl  70.2 ± 0.4
O=C(S)CCCl>>CCCl.O=C=S  72.1 ± 0.4
O=C(S)CCCl>>Cl.O=C1CCS1  72.4 ± 0.4
C=C1N[C@@H](C)OC[C@H]1O>>C=COCC(O)C(C)=N  63.7 ± 0.6
C=C1N[C@@H](C)OC[C@H]1O>>CC1=N[C@@H](C)OC[C@H]1O  64.1 ± 0.6
C=C1N[C@@H](C)OC[C@H]1O>>C=C(/N=C/C)C(O)CO  66.5 ± 0.6
C=C1N[C@@H](C)OC[C@H]1O>>C=COCC(O)C(=C)N  78.9 ± 0.6
C=C1N[C@@H](C)OC[C@H]1O>>CC=O.N=C1CCC1O  92.4 ± 2.1
C=C1N[C@@H](C)OC[C@H]1O>>C=CNC(C)OCC=O  106.1 ± 0.6
C=C1N[C@@H](C)OC[C@H]1O>>C=C=NC(C)OC[CH-][OH2+]  108.5 ± 0.6